Lowest calculated barriers found (gas phase, electronic energies; reactants and products apart; closed-shell steps only)

reactant: CC(C)(Br)C(F)=C=S
product: CC(C)=C(F)C(=S)Br
barrier: 33.1 ± 0.6 kcal/mol
reaction energy: -8.0 ± 0.6 kcal/mol

reactant: CC(C)(Br)C(F)=C=S
product: CC(CBr)C(F)=C=S
barrier: 63.3 ± 0.6 kcal/mol
reaction energy: 1.9 ± 0.6 kcal/mol

reactant: CC(C)(Br)C(F)=C=S
product: CC(C)(Br)C#CSF
barrier: 72.8 ± 0.6 kcal/mol
reaction energy: 18.3 ± 0.6 kcal/mol

reactant: C=C(CC)[S+]1[BH2-]C1C
product: C=C[BH2-]/[S+]=C(/C)CC
barrier: 35.7 ± 0.6 kcal/mol
reaction energy: 8.7 ± 0.6 kcal/mol

reactant: C=C(CC)[S+]1[BH2-]C1C
product: C=C(CC)SBCC
barrier: 37.3 ± 0.6 kcal/mol
reaction energy: -23.9 ± 0.6 kcal/mol

reactant: CCO[C@@]1(C)N[C@@H]1O
product: CCOC(C)(N)C=O
barrier: 41.5 ± 0.6 kcal/mol
reaction energy: -19.6 ± 0.6 kcal/mol

reactant: CCO[C@@]1(C)N[C@@H]1O
product: CCO[C-](C)/[NH+]=C\O
barrier: 58.1 ± 2.1 kcal/mol
reaction energy: 28.8 ± 0.6 kcal/mol

reactant: CCC(C)(C)/C([SiH3])=C\O
product: CC.CC(C)=C([SiH3])C=O
barrier: 58.9 ± 0.6 kcal/mol
reaction energy: 10.5 ± 0.6 kcal/mol

reactant: CCC(C)(C)/C([SiH3])=C\O
product: C.CC/C(C)=C(/[SiH3])C=O
barrier: 59.9 ± 0.6 kcal/mol
reaction energy: 8.5 ± 0.6 kcal/mol

reactant: CCC(C)(C)/C([SiH3])=C\O
product: C.CC/C(C)=C(\[SiH3])C=O
barrier: 62.0 ± 0.7 kcal/mol
reaction energy: 8.4 ± 0.6 kcal/mol

reactant: CCC(C)(C)/C([SiH3])=C\O
product: CCC(C)(C)C([SiH3])C=O
barrier: 63.0 ± 0.6 kcal/mol
reaction energy: -5.4 ± 0.6 kcal/mol

reactant: CCON=C=C(N)O
product: CCO.N#CC(N)=O
barrier: 5.9 ± 0.6 kcal/mol
reaction energy: -63.2 ± 0.6 kcal/mol

reactant: CCON=C=C(N)O
product: CCO/N=C/C(N)=O
barrier: 18.0 ± 0.6 kcal/mol
reaction energy: -46.4 ± 0.6 kcal/mol

reactant: CCON=C=C(N)O
product: CCO/N=C/C(=N)O
barrier: 29.2 ± 0.6 kcal/mol
reaction energy: -34.9 ± 0.6 kcal/mol

reactant: C=C(C)CC(N)OC
product: C=C(C)C.COC=N
barrier: 49.8 ± 0.6 kcal/mol
reaction energy: 9.4 ± 0.6 kcal/mol

reactant: C=C(C)CC(N)OC
product: C=C(C)CC=N.CO
barrier: 56.3 ± 0.6 kcal/mol
reaction energy: 16.8 ± 0.6 kcal/mol

reactant: C=C(C)CC(N)OC
product: COC1CC(C)(C)N1
barrier: 76.9 ± 0.6 kcal/mol
reaction energy: 4.5 ± 0.6 kcal/mol

reactant: C=C(C)CC(N)OC
product: C=C(C)CC.NC=O
barrier: 87.1 ± 0.6 kcal/mol
reaction energy: -11.3 ± 0.6 kcal/mol

reactant: CCC1=NOC(O)C1
product: CC/C(CC=O)=N/O
barrier: 45.0 ± 0.6 kcal/mol
reaction energy: 9.2 ± 0.6 kcal/mol

reactant: CCC1=NOC(O)C1
product: CCC(CC=O)N=O
barrier: 60.8 ± 0.6 kcal/mol
reaction energy: 26.9 ± 0.6 kcal/mol

reactant: CCC1=NOC(O)C1
product: C=C(CC)NOC=O
barrier: 63.2 ± 0.6 kcal/mol
reaction energy: 13.1 ± 0.6 kcal/mol

reactant: C=C1OC(Cl)N1S
product: C=C=O.S/N=C\Cl
barrier: 36.0 ± 0.5 kcal/mol
reaction energy: -0.3 ± 0.5 kcal/mol

reactant: C=C1OC(Cl)N1S
product: C=C=NS.O=CCl
barrier: 43.2 ± 0.5 kcal/mol
reaction energy: 7.6 ± 0.5 kcal/mol

reactant: C=C1OC(Cl)N1S
product: C=C(Cl)N(S)C=O
barrier: 55.6 ± 0.5 kcal/mol
reaction energy: -21.2 ± 0.5 kcal/mol

reactant: C=C1OC(Cl)N1S
product: CC1=[N+](S)[C-](Cl)O1
barrier: 76.7 ± 0.6 kcal/mol
reaction energy: 32.0 ± 0.5 kcal/mol

reactant: C[C@@H]1CC(=O)[C@H]1F
product: C/C=C/F.C=C=O
barrier: 48.1 ± 0.5 kcal/mol
reaction energy: 22.7 ± 0.5 kcal/mol

reactant: C[C@@H]1CC(=O)[C@H]1F
product: C=CC.O=C=CF
barrier: 50.0 ± 0.5 kcal/mol
reaction energy: 41.5 ± 0.5 kcal/mol

reactant: C[C@@H]1CC(=O)[C@H]1F
product: C=CC/C(O)=C\F
barrier: 54.3 ± 0.5 kcal/mol
reaction energy: 11.6 ± 0.5 kcal/mol

reactant: C[C@@H]1CC(=O)[C@H]1F
product: CC1=CC(=O)C1.F
barrier: 67.6 ± 0.5 kcal/mol
reaction energy: 8.1 ± 0.5 kcal/mol

reactant: C[C@@H]1CC(=O)[C@H]1F
product: C[C@@H]1C=C(O)[C@H]1F
barrier: 82.5 ± 0.5 kcal/mol
reaction energy: 11.6 ± 0.5 kcal/mol

reactant: CC1C(=S)N1C.Oc1cnco1
product: C[C@@H]1N(C)[C@]12S[C@H]1N=C[C@]2(O)O1
barrier: 22.3 ± 0.8 kcal/mol
reaction energy: -12.7 ± 0.8 kcal/mol

reactant: CC1C(=S)N1C.Oc1cnco1
product: CC1=C(SC2NC=C(O)O2)N1C
barrier: 52.4 ± 0.8 kcal/mol
reaction energy: 33.8 ± 0.8 kcal/mol

reactant: CC1C(=S)N1C.Oc1cnco1
product: CC1=C(SC2(O)CN=CO2)N1C
barrier: 57.1 ± 0.8 kcal/mol
reaction energy: 16.7 ± 0.8 kcal/mol

reactant: CC1C(=S)N1C.Oc1cnco1
product: CN1C(=S)[C@@H]1C[C@]1(O)C=NCO1
barrier: 63.0 ± 0.8 kcal/mol
reaction energy: -11.5 ± 0.8 kcal/mol

reactant: CC1C(=S)N1C.Oc1cnco1
product: CN1C(=S)[C@@H]1C[C@H]1N=C[C@H](O)O1
barrier: 66.0 ± 0.8 kcal/mol
reaction energy: -10.2 ± 0.8 kcal/mol

reactant: CC(S)[N+](C)(F)[BH-]1CC=C1O
product: CC(S)N(C)BCC=C=O.F
barrier: 25.4 ± 0.8 kcal/mol
reaction energy: -68.0 ± 0.8 kcal/mol

reactant: CN[C@]1(C)C[C@H](C)C1
product: C=C1CC(C)C1.CN
barrier: 70.7 ± 0.6 kcal/mol
reaction energy: 23.2 ± 0.6 kcal/mol

reactant: CN[C@]1(C)C[C@H](C)C1
product: C=CCC(C)(C)NC
barrier: 98.3 ± 0.6 kcal/mol
reaction energy: -0.7 ± 0.6 kcal/mol